Lowest calculated barriers found (gas phase, no zero-point energy; closed-shell steps only; ±4 kJ/mol)

# CC#CC(CC=O)CS(C)(=O)=O
  CC#CC(C=S(C)(=O)O)CC=O   energy change 186 kJ/mol; barrier 279 kJ/mol
  CC(=O)C1=S(C)(=O)CC1CC=O   energy change 67 kJ/mol; barrier 374 kJ/mol